Loss of hydrogen bromide, calculated (gas phase, no zero-point energy; reactants and products apart; closed-shell steps only; ±0.03 eV)

(reaction energy; eV)
- N[C@@]1(F)CS[C@@H](Br)[C@H](Br)S1 → Br.NC1(F)CSC(Br)=CS1: 0.72
- C=C(O)C(O)(Br)NC → Br.C=C(O)C(=O)NC: -0.34
- CCC(Br)BN → Br.C/C=C/BN: 0.90
- BrC1CNSC1 → Br.C1=CSNC1: 0.90
- C=COC(C)(Br)C=O → Br.C=COC(=C)C=O: 0.86
- C[C@@]1(N)CC=N[C@@]1(C)Br → Br.CC1=NC=CC1(C)N: 0.76
- CCC#CC(Br)(C=O)OC → Br.CC=C=C=C(C=O)OC: 0.89
- C=C(O)C(=O)Br.CCON(F)Br → Br.C=C(OCC)C(=O)Br.O=NF: -1.00
- CCOC(Br)(CC)SC(=O)Cl → Br.C/C=C(/OCC)SC(=O)Cl: 0.86
- NC1=CSCC1Br → Br.Nc1ccsc1: 0.13
- C=C(C)OC#CCCBr → Br.C=CC#COC(=C)C: 0.75
- CC[C@@](C)(O)OC[C@](C)(N)Br → Br.C=C(N)COC(C)(O)CC: 1.07